Calculated reaction path (gas phase, no zero-point energy; ±0.7 kcal/mol)

CC#CN(C)SC(S)CC → CC[C@@H]1S[C@H](C)[C]N(C)S1

23
reactant, positions in Å
C -1.45 -3.95 0.91
C -1.52 -2.49 0.77
C -1.58 -1.30 0.62
N -1.69 0.04 0.47
C -1.76 0.84 1.69
S -1.07 0.77 -0.92
C 0.68 1.03 -0.55
S 1.67 -0.49 -0.40
C 1.24 1.88 -1.70
C 2.69 2.29 -1.49
H -1.16 -4.39 -0.04
H -2.42 -4.36 1.19
H -0.72 -4.24 1.66
H -2.48 0.38 2.36
H -2.09 1.84 1.43
H -0.79 0.89 2.20
H 0.75 1.59 0.38
H 0.77 -1.17 0.33
H 1.14 1.31 -2.63
H 0.61 2.77 -1.79
H 3.35 1.42 -1.45
H 2.81 2.85 -0.56
H 3.02 2.92 -2.31

23
transition state, 31.1 kcal/mol above the reactant
C -0.84 -3.42 0.66
C -0.66 -1.97 0.95
C -1.51 -0.99 1.04
N -1.78 0.20 0.63
C -2.62 1.12 1.39
S -1.07 0.84 -0.83
C 0.73 0.68 -0.50
S 1.40 -1.00 -0.62
C 1.39 1.59 -1.54
C 2.87 1.82 -1.25
H -0.70 -3.58 -0.41
H -1.83 -3.76 0.93
H -0.09 -4.01 1.18
H -3.09 0.57 2.20
H -3.37 1.54 0.73
H -2.01 1.93 1.78
H 0.87 1.09 0.50
H 0.43 -1.57 0.94
H 1.27 1.13 -2.52
H 0.86 2.55 -1.56
H 3.41 0.88 -1.22
H 3.00 2.32 -0.29
H 3.31 2.45 -2.02

23
product, -7.0 kcal/mol relative to the reactant
C -0.21 -2.95 0.95
C -0.14 -1.43 0.92
C -1.50 -0.85 1.13
N -1.91 0.21 0.55
C -3.24 0.75 0.79
S -1.10 1.34 -0.66
C 0.61 0.82 -0.43
S 0.77 -0.96 -0.59
C 1.45 1.53 -1.50
C 2.94 1.41 -1.23
H -0.81 -3.31 0.11
H -0.68 -3.28 1.87
H 0.78 -3.39 0.87
H -3.77 0.06 1.43
H -3.76 0.86 -0.17
H -3.15 1.73 1.25
H 0.94 1.12 0.56
H 0.45 -1.09 1.78
H 1.20 1.11 -2.47
H 1.16 2.58 -1.52
H 3.26 0.37 -1.20
H 3.20 1.87 -0.27
H 3.51 1.91 -2.01

Bond lengths, start to saddle to product (Å; atoms in order): S8–H18 1.34, 1.92, 2.39; C2–S8 3.94, 2.76, 1.82; C2–H18 2.68, 1.16, 1.10


NN/C(Cl)=C1\CC=NO1 → Cl.NN=C=C1CC=NO1 (loss of hydrogen chloride)

15
reactant, positions in Å
N -2.03 0.09 -1.60
N -1.70 0.01 -0.21
C -0.67 0.90 0.12
Cl -0.98 2.61 0.03
C 0.54 0.44 0.44
C 1.00 -0.98 0.53
C 2.42 -0.73 0.92
N 2.73 0.50 1.04
O 1.59 1.28 0.74
H -2.63 0.88 -1.78
H -2.54 -0.75 -1.83
H -2.52 0.22 0.37
H 0.45 -1.55 1.27
H 0.91 -1.50 -0.43
H 3.17 -1.48 1.12

15
transition state, 48.5 kcal/mol above the reactant
N -2.07 0.15 -1.69
N -1.86 0.44 -0.32
C -0.70 0.51 0.18
Cl -1.76 2.14 1.83
C 0.58 0.19 0.22
C 1.16 -1.16 0.51
C 2.58 -0.72 0.73
N 2.79 0.52 0.56
O 1.57 1.14 0.21
H -2.22 1.04 -2.15
H -2.95 -0.36 -1.74
H -2.57 0.86 0.31
H 0.73 -1.62 1.40
H 1.07 -1.85 -0.33
H 3.41 -1.36 1.00

15
product, 18.1 kcal/mol relative to the reactant
N -2.37 0.38 -1.41
N -1.68 0.50 -0.21
C -0.46 0.28 -0.17
Cl -3.96 1.53 1.72
C 0.80 0.04 0.10
C 1.47 -1.26 0.43
C 2.88 -0.75 0.53
N 3.01 0.50 0.34
O 1.75 1.07 0.08
H -1.80 0.65 -2.20
H -3.20 0.96 -1.35
H -2.92 1.06 1.10
H 1.13 -1.69 1.36
H 1.36 -2.01 -0.36
H 3.76 -1.34 0.74

Bond lengths, start to saddle to product (Å; atoms in order): N2–H12 1.01, 1.04, 1.89; C3–Cl4 1.74, 2.56, 4.17; Cl4–H12 2.86, 2.15, 1.30